Easiest reactions found, calculated (electronic energies, gas phase; reactants and products apart; closed-shell steps only)

From C=C/C(=C(/F)Br)C(C)N
- C=C/C=C(/F)Br.CC=N: activation energy 303 ± 3 kJ/mol; ΔE = 71 ± 3 kJ/mol
- C=CC(C=C)=C(F)Br.N: activation energy 306 ± 3 kJ/mol; ΔE = 62 ± 3 kJ/mol  (loss of ammonia)

* * *

From C/C(N)=C(\C)Cl.CC1(S)OOO1
- CC(=O)S.C[C@@]1(Cl)OO[C@]1(C)N: activation energy 30 ± 4 kJ/mol; ΔE = -329 ± 4 kJ/mol

* * *

From CC[C@]12CC[C@H](N1)S2
- CCC1=[NH+]C([S-])CC1: activation energy 67 ± 3 kJ/mol; ΔE = 13 ± 3 kJ/mol  (ring opening)
- CCC(=S)CCC=N: activation energy 235 ± 3 kJ/mol; ΔE = -2 ± 2 kJ/mol

* * *

From C=CC(N)SC
- C/C=C\N.C=S: activation energy 164 ± 2 kJ/mol; ΔE = 95 ± 2 kJ/mol
- C=CC=N.CS: activation energy 198 ± 2 kJ/mol; ΔE = 68 ± 2 kJ/mol  (loss of methanethiol)
- CS[C@H]1C[C@@H]1N: activation energy 224 ± 2 kJ/mol; ΔE = 26 ± 2 kJ/mol

* * *

From C=C=NOCC(C)C
- CC#N.CC(C)C=O: activation energy 84 ± 3 kJ/mol; ΔE = -237 ± 2 kJ/mol

* * *

From CB1[C@H](C)[C@]1(F)C=N
- C=CC(F)(BC)C=N: activation energy 67 ± 2 kJ/mol; ΔE = -46 ± 2 kJ/mol
- CB/C(C)=C(/F)C=N: activation energy 100 ± 2 kJ/mol; ΔE = -92 ± 2 kJ/mol
- CB1NC=C(F)C1C: activation energy 124 ± 2 kJ/mol; ΔE = -270 ± 2 kJ/mol  ([1,3] shift of a group)
- C/C=C(\F)B(C)C=N: activation energy 160 ± 3 kJ/mol; ΔE = -101 ± 2 kJ/mol
- CB1C(C)=C1C=N.F: activation energy 197 ± 2 kJ/mol; ΔE = -40 ± 2 kJ/mol  (loss of hydrogen fluoride)

* * *

From CCCC/C(OC)=C1\CN1
- CCCCC1(OC)N=C1C: activation energy 253 ± 3 kJ/mol; ΔE = -54 ± 3 kJ/mol
- CCCC[C@]1(OC)[C@@H]2CN21: activation energy 266 ± 3 kJ/mol; ΔE = 18 ± 3 kJ/mol
- CCCCC(=C=NC)OC: activation energy 418 ± 9 kJ/mol; ΔE = -35 ± 3 kJ/mol

* * *

From C=CC(=C=O)CC#N
- N#CCC1=CCC1=O: activation energy 124 ± 2 kJ/mol; ΔE = -5 ± 2 kJ/mol  (ring closure (ring of 4))
- C=CC1=C([O-])[N+]#CC1: activation energy 220 ± 9 kJ/mol; ΔE = 208 ± 9 kJ/mol  (ring closure (ring of 5))
- C=C=NCC=C=C=O: activation energy 265 ± 2 kJ/mol; ΔE = 190 ± 2 kJ/mol  ([3,3] sigmatropic shift)
- C=CC1=CC=NC1=O: activation energy 333 ± 9 kJ/mol; ΔE = -22 ± 2 kJ/mol
- C#C.N#CCC#CO: activation energy 374 ± 2 kJ/mol; ΔE = 304 ± 2 kJ/mol  (loss of acetylene)

* * *

From C=C(O)COC(N)N
- C=C(C)O.NC(N)=O: activation energy 240 ± 3 kJ/mol; ΔE = -86 ± 2 kJ/mol
- C=C(O)COC=N.N: activation energy 241 ± 2 kJ/mol; ΔE = 51 ± 2 kJ/mol  (loss of ammonia)
- CC(=O)COC(N)N: activation energy 263 ± 2 kJ/mol; ΔE = -29 ± 2 kJ/mol  ([1,3] hydrogen shift)
- C[C@]1(O)CO[C@@H](N)N1: activation energy 271 ± 2 kJ/mol; ΔE = -59 ± 2 kJ/mol
- C[C@]1(O)CO[C@H](N)N1: activation energy 278 ± 2 kJ/mol; ΔE = -53 ± 2 kJ/mol
- C=C=O.COC(N)N: activation energy 459 ± 2 kJ/mol; ΔE = 86 ± 2 kJ/mol  (loss of ketene)

* * *

From C[C@]12CN[C@H]1N=N2
- CC1=CNC1.N#N: activation energy 128 ± 9 kJ/mol; ΔE = -212 ± 2 kJ/mol  (retro-[2+2] cycloaddition)
- CC1=NN=CNC1: activation energy 152 ± 9 kJ/mol; ΔE = -162 ± 2 kJ/mol  (ring opening)
- C=NC1NN=C1C: activation energy 205 ± 2 kJ/mol; ΔE = -27 ± 2 kJ/mol
- C=N.CC1=CN=N1: activation energy 210 ± 3 kJ/mol; ΔE = 215 ± 2 kJ/mol  (retro-[2+2] cycloaddition)
- CC1=NN2C1N2C: activation energy 396 ± 9 kJ/mol; ΔE = 107 ± 2 kJ/mol

* * *

From CN=C=C1C=CCN1O
- CN=C=C1C=CC=N1.O: activation energy 161 ± 3 kJ/mol; ΔE = -157 ± 3 kJ/mol  (loss of water)
- C/N=C/c1cccn1O: activation energy 227 ± 3 kJ/mol; ΔE = -160 ± 3 kJ/mol  ([1,5] hydrogen shift)
- C/C=C\C(=C=NC)N=O: activation energy 426 ± 3 kJ/mol; ΔE = 23 ± 3 kJ/mol

* * *

From CC(C=O)(CN)CN
- C/C(=C/O)CN.C=N: activation energy 201 ± 2 kJ/mol; ΔE = 120 ± 2 kJ/mol
- C[C@]1(CN)CN[C@@H]1O: activation energy 218 ± 2 kJ/mol; ΔE = 53 ± 2 kJ/mol
- CC(C=N)(CN)CO: activation energy 238 ± 2 kJ/mol; ΔE = 21 ± 2 kJ/mol
- C=C(C)CN.NC=O: activation energy 264 ± 2 kJ/mol; ΔE = 26 ± 2 kJ/mol
- C/C(=C\N)CN.C=O: activation energy 272 ± 2 kJ/mol; ΔE = 120 ± 2 kJ/mol  (loss of formaldehyde)
- C=C(CN)CN.C=O: activation energy 342 ± 3 kJ/mol; ΔE = 145 ± 2 kJ/mol  (loss of formaldehyde)
- C=N.CC(C=O)CN: activation energy 422 ± 2 kJ/mol; ΔE = 104 ± 2 kJ/mol
- CC(C=N)(C=O)CN.[H][H]: activation energy 462 ± 3 kJ/mol; ΔE = 135 ± 2 kJ/mol  (loss of hydrogen)